Easiest reactions found, calculated (gas phase, electronic energies; products apart; closed-shell steps only)

reactant: CCC(/C=C(/N)S)=N/C
product: CC/C(=C/C(N)=S)NC
barrier: 19.3 ± 0.6 kcal/mol
reaction energy: -23.2 ± 0.6 kcal/mol

reactant: CCC(/C=C(/N)S)=N/C
product: CCC(/C=C(/[NH3+])[S-])=N/C
barrier: 33.9 ± 0.6 kcal/mol
reaction energy: 18.7 ± 0.7 kcal/mol

reactant: CCC(/C=C(/N)S)=N/C
product: CC/C(CC(=N)S)=N/C
barrier: 56.0 ± 0.6 kcal/mol
reaction energy: -3.8 ± 0.6 kcal/mol

reactant: CCC(/C=C(/N)S)=N/C
product: CC/C(C=C=N)=N/C.S
barrier: 66.1 ± 0.7 kcal/mol
reaction energy: 23.2 ± 0.6 kcal/mol

reactant: Nc1cnc(F)cc1Cl
product: Nc1[c-][nH+]c(F)cc1Cl
barrier: 88.0 ± 0.6 kcal/mol
reaction energy: 43.2 ± 0.7 kcal/mol

reactant: Nc1cnc(F)cc1Cl
product: N=C1CN=C(F)C=C1Cl
barrier: 90.1 ± 0.7 kcal/mol
reaction energy: 24.3 ± 0.6 kcal/mol

reactant: Nc1cnc(F)cc1Cl
product: FC1=N[C@H]2N[C@H]2C(Cl)=C1
barrier: 91.1 ± 2.1 kcal/mol
reaction energy: 39.2 ± 0.7 kcal/mol

reactant: Nc1cnc(F)cc1Cl
product: N[C@]12C=N[C@]3(F)[C@H]1[C@@]32Cl
barrier: 99.7 ± 0.7 kcal/mol
reaction energy: 78.2 ± 0.6 kcal/mol

reactant: Nc1cnc(F)cc1Cl
product: N=C1C=NC(F)C=C1Cl
barrier: 109.3 ± 0.6 kcal/mol
reaction energy: 30.6 ± 0.6 kcal/mol

reactant: Nc1cnc(F)cc1Cl
product: [C-]#[N+]/C(F)=C\C(Cl)=C\N
barrier: 112.6 ± 0.7 kcal/mol
reaction energy: 56.1 ± 0.6 kcal/mol

reactant: C=C1N(CC)C=NC(=S)P1C
product: CCN1C=N[C@]23SC[C@@]12P3C
barrier: 57.4 ± 0.8 kcal/mol
reaction energy: 22.4 ± 0.8 kcal/mol

reactant: C=C1N(CC)C=NC(=S)P1C
product: C=C=PC.CC/N=C/N=C=S
barrier: 59.6 ± 0.8 kcal/mol
reaction energy: 42.4 ± 0.8 kcal/mol

reactant: C=C1N(CC)C=NC(=S)P1C
product: C=C.Cc1ncnc(=S)p1C
barrier: 61.2 ± 0.8 kcal/mol
reaction energy: 27.8 ± 0.8 kcal/mol

reactant: C=C1N(CC)C=NC(=S)P1C
product: C=C.C=C1N=CNC(=S)P1C
barrier: 66.9 ± 0.8 kcal/mol
reaction energy: 15.4 ± 0.8 kcal/mol

reactant: C=C1N(CC)C=NC(=S)P1C
product: C=NC(=S)P(C)C(=C)/N=C/C
barrier: 84.4 ± 0.8 kcal/mol
reaction energy: 21.2 ± 0.8 kcal/mol

reactant: C/N=C/C(C)=N\CF
product: C=C(/C=N/C)NCF
barrier: 67.3 ± 0.6 kcal/mol
reaction energy: -5.1 ± 0.6 kcal/mol

reactant: C/N=C/C(C)=N\CF
product: C/N=C/[C-](C)/[NH+]=C/F
barrier: 71.4 ± 0.6 kcal/mol
reaction energy: 27.8 ± 0.6 kcal/mol